Calculated reaction path (gas phase, electronic energies; ±1.9 kJ/mol)

CCC1(OC)OCCCC1=O → CCC(=O)C(=O)CCCOC

Start (Å)
C 0.02 -2.60 -1.03
C 0.96 -1.51 -0.54
C 0.22 -0.27 -0.06
O -0.67 0.28 -1.02
C -0.10 0.59 -2.29
O -0.55 -0.65 1.04
C -1.41 0.36 1.57
C -0.79 1.76 1.54
C 0.74 1.64 1.57
C 1.19 0.84 0.37
O 2.22 1.06 -0.23
H -0.63 -2.23 -1.83
H -0.62 -2.94 -0.22
H 0.59 -3.44 -1.41
H 1.66 -1.20 -1.32
H 1.56 -1.87 0.29
H 0.16 -0.32 -2.84
H -0.87 1.12 -2.84
H 0.78 1.22 -2.19
H -1.60 0.04 2.59
H -2.36 0.35 1.02
H -1.09 2.29 0.65
H -1.14 2.33 2.40
H 1.06 1.10 2.46
H 1.23 2.61 1.55

Saddle point (Å), 299 kJ/mol above the start
C 0.18 -2.83 -0.86
C 1.12 -1.68 -0.55
C 0.43 -0.57 0.23
O -0.70 -0.02 -0.63
C -0.43 0.70 -1.83
O -0.21 -0.90 1.31
C -1.61 0.78 0.96
C -0.73 1.98 1.10
C 0.72 1.64 1.47
C 1.33 0.65 0.50
O 2.44 0.79 0.04
H -0.63 -2.51 -1.52
H -0.27 -3.20 0.06
H 0.71 -3.64 -1.34
H 1.56 -1.26 -1.46
H 1.95 -2.01 0.06
H -0.21 0.00 -2.63
H -1.32 1.27 -2.08
H 0.42 1.39 -1.71
H -1.85 0.23 1.85
H -2.43 0.86 0.27
H -0.75 2.56 0.18
H -1.17 2.60 1.88
H 0.74 1.18 2.46
H 1.33 2.54 1.49

Product (Å), 3 kJ/mol from the start
C 0.73 -3.33 -0.13
C 1.26 -1.92 -0.29
C 0.74 -0.98 0.76
O -1.13 0.38 -0.78
C -0.74 0.94 -2.01
O 0.06 -1.33 1.71
C -1.68 1.33 0.12
C -0.63 2.26 0.71
C 0.43 1.49 1.50
C 1.13 0.49 0.62
O 1.97 0.81 -0.19
H -0.36 -3.35 -0.21
H 0.99 -3.73 0.84
H 1.14 -3.98 -0.90
H 1.00 -1.49 -1.26
H 2.35 -1.88 -0.25
H -0.48 0.12 -2.67
H -1.56 1.51 -2.46
H 0.13 1.60 -1.91
H -2.15 0.75 0.91
H -2.46 1.91 -0.39
H -0.15 2.84 -0.07
H -1.13 2.97 1.38
H -0.03 0.97 2.34
H 1.18 2.18 1.87

Changing bonds at start, saddle and product (Å; atoms numbered as listed): C3–O4 1.42, 1.53, 2.78; O6–C7 1.43, 2.21, 3.56; O4–C7 2.70, 1.99, 1.42